Computed reactions and their energies (gas phase, no zero-point energy; products apart; closed-shell steps only; machine-learned potential, ±0.6 kcal/mol)

Reactant: CCC1CCC=CN1C
Product: C=C/C=N/C.C=CCC
Reaction energy: +35.8 kcal/mol

Reactant: CCC1CCC=CN1C
Product: C=C.CN1C=CCCC1
Reaction energy: +26.8 kcal/mol